Easiest reactions found, calculated (gas phase, no zero-point energy; reactants and products apart; ±0.5 kcal/mol)

reaction, barrier, reaction energy (kcal/mol)
COBC(C)(S)N=N>>CO[BH-]1SC1(C)[NH+]=N  30  13
COBC(C)(S)N=N>>COBC(C)([S-])[NH+]=N  35  26
C=C(C)C(=N)C[SiH3]>>C=C(C)C(=[NH2+])C[SiH2-]  45  31
C=C(C)C(=N)C[SiH3]>>CC1=C(C[SiH3])NC1  51  19
C=C(C)C(=N)C[SiH3]>>C=C(C)/C(N)=C/[SiH3]  60  1
C=C(C)C(=N)C[SiH3]>>C=C(C)C1(N)C[SiH2]1  64  21
C=C(C)C(=N)C[SiH3]>>C=[SiH2].CC(C)=C=N  76  54
C=C(C)C(=N)C[SiH3]>>C=C(C)C#N.C[SiH3]  99  6
CC(=N)NC(C)=O.CO>>COC(C)(N)NC(C)=O  44  -13
CC(=N)NC(C)=O.CO>>C.COC(=O)NC(C)=N  82  -10